Calculated reactions, lowest barriers found (gas phase, no zero-point energy; products apart; from a machine-learned potential)

reaction, barrier, reaction energy (kJ/mol)
C=C(C)C(S)C(=O)C=N>>C=C1C[C@@H](N)C(=O)[C@@H]1S,208 ± 3,-56 ± 3
C=C(C)C(S)C(=O)C=N>>CC1(C)SC1C(=O)C=N,236 ± 3,-22 ± 3
C=C(C)C(S)C(=O)C=N>>C=CC.N=CC(=O)C=S,245 ± 9,127 ± 3
C=C(C)C(S)C(=O)C=N>>C=C1CNCC(=O)C1S,257 ± 3,-30 ± 3
C=C(C)C(S)C(=O)C=N>>CC1(C)N=CC(=O)C1S,288 ± 3,-77 ± 3
C=C(C)C(S)C(=O)C=N>>C=C(C)C=S.N=CC=O,300 ± 3,94 ± 3
C=C(C)C(S)C(=O)C=N>>C=C(C)C(S)C(O)=C=N,332 ± 3,99 ± 3
C=C(C)C(S)C(=O)C=N>>C[C@@H]1CN=CC(=O)[C@H]1S,397 ± 3,-66 ± 3